Calculated start, saddle point and product (electronic energies, gas phase; from a machine-learned potential, ±0.6 kcal/mol)

CCC(=O)/C(C)=N/CN → C=NC(=C)C(=O)CC.N (loss of ammonia)

21
reactant, positions in Å
C 0.27 1.98 -2.81
C 0.45 1.41 -1.42
C -0.10 0.01 -1.29
O -0.60 -0.58 -2.23
C -0.01 -0.67 0.06
C -0.59 -2.05 0.17
N 0.55 0.00 0.98
C 0.63 -0.61 2.31
N -0.63 -0.34 2.99
H -0.79 2.03 -3.07
H 0.68 2.99 -2.86
H 0.76 1.37 -3.56
H 1.51 1.38 -1.13
H -0.02 2.02 -0.65
H -1.26 -2.10 1.03
H -1.14 -2.29 -0.73
H 0.20 -2.78 0.30
H 0.76 -1.69 2.25
H 1.50 -0.17 2.80
H -0.60 -0.74 3.92
H -0.75 0.66 3.10

21
transition state, 41.3 kcal/mol above the reactant
C 0.19 -0.24 3.48
C -0.23 0.15 2.07
C 0.47 -0.67 1.01
O 1.35 -1.45 1.29
C 0.02 -0.48 -0.43
C 0.74 -1.15 -1.43
N -0.94 0.42 -0.59
C -1.17 0.72 -1.96
N 0.15 1.15 -2.57
H -0.05 -1.28 3.68
H 1.27 -0.13 3.61
H -0.31 0.38 4.21
H -0.01 1.20 1.87
H -1.30 0.05 1.92
H 0.81 0.27 -2.18
H 0.21 -1.46 -2.33
H 1.52 -1.82 -1.11
H -1.88 1.54 -2.07
H -1.51 -0.13 -2.57
H 0.44 2.03 -2.17
H 0.16 1.19 -3.58

21
product, +14.2 kcal/mol relative to the reactant
C 0.08 -0.25 3.53
C -0.27 0.11 2.11
C 0.31 -0.84 1.10
O 0.99 -1.79 1.43
C 0.02 -0.59 -0.35
C 0.67 -1.27 -1.30
N -0.88 0.47 -0.63
C -1.81 0.24 -1.46
N 0.89 1.47 -3.30
H -0.28 -1.24 3.78
H 1.16 -0.26 3.67
H -0.35 0.47 4.23
H 0.07 1.12 1.84
H -1.36 0.14 1.95
H 1.87 1.27 -3.19
H 0.52 -1.04 -2.35
H 1.38 -2.02 -1.01
H -2.48 1.04 -1.74
H -1.96 -0.75 -1.91
H 0.53 1.69 -2.38
H 0.82 2.31 -3.86

Bond lengths, start to saddle to product (Å; atoms in order): C6–H15 1.09, 1.60, 3.38; C8–N9 1.46, 1.52, 3.49; N9–H15 2.70, 1.17, 1.01


CC1=C[C@H](C)[C@@H](Cl)C1 → CC1=CC(C)C=C1.Cl (loss of hydrogen chloride)

19
reactant, positions in Å
C -2.29 -1.14 0.32
C -0.94 -0.58 0.04
C 0.22 -0.90 0.61
C 1.37 -0.07 0.10
C 1.77 1.01 1.11
C 0.77 0.55 -1.17
Cl 1.21 -0.45 -2.60
C -0.74 0.52 -0.98
H -2.25 -1.88 1.13
H -2.70 -1.63 -0.56
H -2.99 -0.36 0.61
H 0.34 -1.64 1.39
H 2.24 -0.66 -0.15
H 0.93 1.67 1.32
H 2.59 1.62 0.73
H 2.08 0.56 2.05
H 1.17 1.54 -1.39
H -1.10 1.47 -0.57
H -1.27 0.35 -1.91

19
transition state, 54.3 kcal/mol above the reactant
C -2.39 -0.97 0.41
C -1.03 -0.45 0.14
C 0.14 -0.84 0.68
C 1.29 -0.05 0.13
C 1.92 0.88 1.19
C 0.64 0.81 -0.89
Cl 0.99 -0.56 -3.04
C -0.75 0.58 -0.90
H -2.38 -1.73 1.19
H -2.82 -1.41 -0.49
H -3.06 -0.17 0.72
H 0.26 -1.62 1.42
H 2.07 -0.66 -0.31
H 1.17 1.56 1.61
H 2.73 1.47 0.77
H 2.32 0.28 2.00
H 1.16 1.59 -1.44
H -1.46 1.32 -1.24
H -0.41 -0.03 -1.91

19
product, +11.5 kcal/mol relative to the reactant
C -2.41 -0.92 0.31
C -1.06 -0.33 0.12
C 0.11 -0.71 0.68
C 1.24 0.16 0.21
C 1.99 0.86 1.34
C 0.53 1.11 -0.72
Cl 0.59 -1.57 -3.11
C -0.78 0.83 -0.75
H -2.39 -1.73 1.03
H -2.79 -1.32 -0.64
H -3.13 -0.17 0.65
H 0.24 -1.54 1.37
H 1.95 -0.45 -0.37
H 1.31 1.48 1.92
H 2.78 1.49 0.93
H 2.45 0.13 2.00
H 1.03 1.91 -1.24
H -1.53 1.35 -1.32
H 0.27 -0.58 -2.34

Bond lengths, start to saddle to product (Å; atoms in order): C6–Cl7 1.80, 2.58, 3.59; C8–H19 1.09, 1.23, 2.37; Cl7–H19 2.70, 1.88, 1.29